Calculated relative energies of isomers, kcal/mol (electronic energies, gas phase; best shapes found)

CN1C=C([SiH3])CC1(C)N < CN1C=C[C@H]([SiH3])[C@@]1(C)N < CN/C=C(/[SiH3])CC(C)=N < C/N=C/C([SiH3])CC(C)=N
0.0, 5.4 ± 0.6, 7.0 ± 0.7, 9.3 ± 0.6

---

C=C(C(=O)F)N(C)CO < CN1COCC1C(=O)F < C=C1N(C)COC1(O)F < C=[N+](C)/C(CO)=C(\[O-])F < CN1COC/C1=C(/O)F
0.0, 0.3 ± 0.6, 2.4 ± 0.6, 18.8 ± 0.7, 22.7 ± 0.7

---

CC[C@H]1O[Si@](C)([C@H](C)Cl)S1 < CC[C@H]1O[C@](C)(Cl)[Si@@H](C)S1 < C=C(Cl)[Si@@H](C)S[C@H](O)CC < C/C=C/O[C@](C)(Cl)[Si@@H](C)S
0.0, 27.3 ± 0.7, 40.7 ± 0.7, 45.8 ± 0.7

---

CC1=C(CN)OCCC1=S < CC1=C(S)CCO/C1=C\N < CC1=C(C=N)OCCC1S < CC/C(S)=C(/C)C(=O)C=N < CC1=C(CN)OCC=C1S
0.0, 1.9 ± 0.7, 5.1 ± 0.7, 7.1 ± 0.7, 10.3 ± 0.7

---

CC(=O)N1C=CNC=C1 < C=C(O)N1C=CNC=C1 < CC(=O)[N+]1=CCN=C[CH-]1 < C=C([O-])N1C=C[NH+]=CC1
0.0, 25.3 ± 1.0, 26.9 ± 1.1, 48.9 ± 1.0

---

O[SiH2]/N=C(\F)CBr < F[SiH2]O/N=C/CBr < [O-][SiH2]/[NH+]=C(\F)CBr < [O-][SiH2]/[N+](=C\F)CBr < FC(CBr)N1O[SiH2]1
0.0, 13.2 ± 0.5, 38.4 ± 0.5, 43.3 ± 0.5, 72.6 ± 0.5

---

C=NCC(=C)C(C)=N < C=C1CN(C)NC1=C < CN1CC2=C(CC2)N1
0.0, 17.8 ± 0.6, 42.5 ± 0.6

---

CN1CC[C@H]2O[C@]1(F)C[Si@@H]2C < CN1C[C@H]2CO[C@]1(F)C[Si@@H]2C < C[SiH2]CC1(F)OC=CCN1C
0.0, 0.4 ± 0.8, 12.3 ± 0.8

---

ClC1=NCBC1 < ClC1CBC=N1 < B/C=C(/Cl)N=C < B/C=N\C(=C)Cl
0.0, 4.5 ± 0.4, 25.6 ± 0.4, 30.8 ± 0.4

---

C[C@]1(N)O[C@@H](S)[SiH2]C1=S < CC(=N)C(=S)[SiH2]C(O)S < C=C(N)C(=S)[SiH2]C(O)S < CC(N)(O)C(=S)[SiH2]C=S < C=C(N)OC(S)[SiH2]C=S < C[C@]1([NH3+])O[C@@H](S)[SiH]=C1[S-]
0.0, 2.2 ± 0.7, 4.6 ± 0.6, 5.0 ± 0.6, 18.2 ± 0.6, 26.7 ± 0.7